Loss of methanethiol, calculated (gas phase, electronic energies; products apart; closed-shell steps only)

barrier, reaction energy in kcal/mol
CS[C@H](N)[C@@H](C)F>>C/C(F)=C\N.CS  60 ± 1  23 ± 1
CN/C(=C/C(N)O)CSC>>C=C(/C=C(/N)O)NC.CS  64 ± 2  11 ± 1
CS[C@]1(N)C[C@H]1F>>CS.N=C1CC1F  66 ± 1  35 ± 1
CCOCSSC>>CCOC=S.CS  66 ± 2  13 ± 1
CO[C@H]1N[C@@]1(C)SC>>C=C1NC1OC.CS  80 ± 1  34 ± 1
CO[C@H]1N[C@@]1(C)SC>>COC1N=C1C.CS  64 ± 1  23 ± 1